Lowest calculated barriers found (gas phase, no zero-point energy; products apart; from a machine-learned potential)

C=C(C(N)F)C1(F)CC1
  C=C(C=N)C1(F)CC1.F   barrier 41.3 ± 0.7 kcal/mol   ΔE 14.5 ± 0.6 kcal/mol
  NC(F)C1=C(F)CCC1   barrier 55.2 ± 2.1 kcal/mol   ΔE -25.1 ± 0.6 kcal/mol
  C=C(C1=CC1)C(N)F.F   barrier 73.3 ± 0.6 kcal/mol   ΔE 32.5 ± 0.6 kcal/mol
  C=CC1(F)CC1.N=CF   barrier 103.7 ± 0.6 kcal/mol   ΔE 19.4 ± 0.6 kcal/mol